Calculated relative energies of isomers, kcal/mol (gas phase, electronic energies; best shapes found)

O=C1CC[C@H]2CC[C@H]2O1 < CCC(C=O)CC=C=O < O=C=CCCCCC=O < O=C=CC[C@H]1CC[C@H]1O
0.0, 18.0 ± 0.4, 19.4 ± 0.4, 31.6 ± 0.4

C=C/C(C)=C1\CSCP1 < CC1=C(C)PCSC=C1 < C=C1PCSCC=C1C < C=C1P2CSCCC12C < C=C1PCS[C@H]2C[C@@]12C < C=PC(=C)/C(C)=C\CS
0.0, 1.7 ± 0.6, 3.5 ± 0.6, 8.4 ± 0.6, 9.7 ± 0.6, 19.9 ± 0.6

CC(=C=N)C(=O)N=C(C)C < CC(C)=NC(=O)C1=C(N)C1 < CC(C)=N/C(O)=C1\CC1=N < CC(C)=[NH+]/C([O-])=C1/CC1=N < CC(C)=N/C(O)=C1C=C/1N
0.0, 27.4 ± 0.7, 39.7 ± 0.7, 45.2 ± 0.7, 53.0 ± 0.7

CC(F)C(=N)CCC#N < C[C@@H](C#N)C(=N)[C@H](C)F < C[C@H](F)[C@]1(N)C[C@H]1C#N < CC(F)C(=N)CC=C=N
0.0, 2.1 ± 0.6, 10.9 ± 0.6, 26.8 ± 0.6

O=C1CC(CF)=NS1 < C=C1OSN=C1CF < O=C1CC1(CF)N=S
0.0, 28.2 ± 2.1, 68.6 ± 2.1

CCCC(O)C=O < CC(CO)CC=O < CC(C=O)CCO < C[C@H]1C[C@H](O)[C@@H]1O
0.0, 0.5 ± 0.3, 1.1 ± 0.3, 11.0 ± 0.3

Cc1nc(CNS)cs1 < CC1=N/C(=C/NS)CS1 < C=C1N=C(CNS)CS1 < C=C1[NH+]=C(CN[S-])CS1 < C=C1[N-]C(CNS)C=[S+]1
0.0, 12.3 ± 0.6, 18.3 ± 0.6, 48.5 ± 0.6, 70.4 ± 2.1

C=C1[C@H](O)[C@H](C)CC[C@H]1O < C=C(C=O)C(O)CCCC < C=C(C=O)[C@H](O)[C@H](C)CC < C=C[C@H](O)[C@H](C)CCC=O < C=C(O)C(=C)C(O)C(C)C
0.0, 11.4 ± 0.4, 12.5 ± 0.4, 14.2 ± 0.4, 16.9 ± 0.4

CC(P)C=O < C/C(P)=C/O < C/C=C/OP < C[C@H]1P[C@@H]1O < C[C@H]1O[C@@H]1P
0.0, 5.2 ± 0.3, 6.4 ± 0.3, 9.7 ± 0.3, 22.5 ± 0.3

C[C@@H](C(=N)N)[C@H](C)Cl < CC(=C(N)N)C(C)Cl < C/C(=C(/[NH-])[NH3+])C(C)Cl
0.0, 7.9 ± 0.6, 50.8 ± 0.6